Reactions found by calculation (gas phase, no zero-point energy; reactants and products apart; from a machine-learned potential, ±0.6 kcal/mol)

C[O:3][O:2][CH2:1][Si:4](C)(C)C.[FH:5] → C[OH:3].C[Si:4](C)(C)[O:2][CH2:1][F:5] (exchange): broken C1–Si4, O2–O3, F5–H6; formed C1–F5, O2–Si4, O3–H6; Ea = 13 kcal/mol, reaction energy -84 kcal/mol

COOC[Si:1](C)(C)[CH3:2].[FH:3] → COOC[Si:1](C)(C)[F:3].[CH4:2] (exchange): broken Si1–C2, F3–H4; formed Si1–F3, C2–H4; Ea = 38 kcal/mol, reaction energy -36 kcal/mol